Isomers by computed energy, kJ/mol (gas phase, no zero-point energy; best shapes found; machine-learned potential, ±3 kJ/mol)

isomer,energy
CC(C)NCC(=O)O,0
CC1CC(O)(O)CN1,41
CC(C)NC=C(O)O,87
CC1(C)NCC1(O)O,108

---

isomer,energy
CSC(C)(C=O)CSN=C=N,0
CSC1(C)CO[S+](N=C=[N-])C1,58
CSC1(C)CON(C#N)SC1,157
CSC(C)(C=S)CON=C=N,203